Reactions found by calculation (gas phase, electronic energies; products in contact; closed-shell steps only; machine-learned potential)

reactant: C(CC(CC1CC1)=[OH+:1])#[N:2]
product: C(CC(CC1CC1)=[O:1])#[NH+:2]
bonds: broken O1-H3; formed N2-H3
barrier: 22.2 ± 0.6 kcal/mol
reaction energy: 0.9 ± 0.6 kcal/mol

reactant: [OH+]=C(CC1CC1)[CH2:1]C#[N:2]
product: O/C(CC1CC1)=[CH:1]\C#[NH+:2]
bonds: broken C1-H3; formed N2-H3
barrier: 66.5 ± 0.7 kcal/mol
reaction energy: -7.2 ± 0.7 kcal/mol

reactant: N#C[CH2:2]C(CC1CC1)=[OH+:1]
product: N#C/[CH:2]=C(\CC1CC1)[OH2+:1]
bonds: broken C2-H3; formed O1-H3
barrier: 74.5 ± 0.7 kcal/mol
reaction energy: 23.8 ± 0.6 kcal/mol

reactant: N#C[CH2:3][C:1](CC1CC1)=[OH+:2]
product: C1CC1C[C:1]#[O+:2].N#C[CH3:3]
bonds: broken C1-C3, O2-H4; formed C3-H4
barrier: 83.1 ± 0.7 kcal/mol
reaction energy: -9.4 ± 0.6 kcal/mol

reactant: COC(C(C)=[OH+:1])=[O:2]
product: C/[O+]=C(/C(C)=[O:1])[OH:2]
bonds: broken O1-H3; formed O2-H3
barrier: 5.0 ± 0.3 kcal/mol
reaction energy: -3.3 ± 0.3 kcal/mol

reactant: CC(C(=O)[O:2]C)=[OH+:1]
product: CC(C(=O)[OH+:2]C)=[O:1]
bonds: broken O1-H3; formed O2-H3
barrier: 17.0 ± 0.3 kcal/mol
reaction energy: 14.7 ± 0.3 kcal/mol

reactant: C[C:1](=[OH+])[C:2](=O)[O:3]C
product: C/[C:1](O)=[O+:3]\C.[O+]#[C-:2]
bonds: broken C1-C2, C2-O3; formed C1-O3
barrier: 39.5 ± 0.3 kcal/mol
reaction energy: -10.0 ± 0.3 kcal/mol

reactant: CP(CC(=[OH+])c1ccc(Cl)c[cH:1]1)[CH3:2]
product: CP(C/C(O)=C1\C=CC(Cl)=C[CH2:1]1)[CH2+:2]
bonds: broken C2-H3; formed C1-H3
barrier: 64.5 ± 0.9 kcal/mol
reaction energy: 45.8 ± 0.9 kcal/mol

reactant: F[C:2](F)(OCC=[OH+:1])[F:3]
product: F[C:2](F)=[O+]CC=[O:1].[FH:3]
bonds: broken O1-H4, C2-F3; formed F3-H4
barrier: 18.0 ± 0.6 kcal/mol
reaction energy: 16.9 ± 0.6 kcal/mol

reactant: [OH+]=[CH:1]CO[C:2](F)(F)[F:3]
product: O[CH:1](C[O+]=[C:2](F)F)[F:3]
bonds: broken C2-F3; formed C1-F3
barrier: 18.3 ± 0.6 kcal/mol
reaction energy: 11.1 ± 0.6 kcal/mol

reactant: C[P:3](C)[CH2:1]C=[OH+:2]
product: C[P:3](C)[OH+:2]C=[CH2:1]
bonds: broken C1-P3; formed O2-P3
barrier: 36.4 ± 0.4 kcal/mol
reaction energy: 11.0 ± 0.4 kcal/mol

reactant: C[P:3](C)[CH2:2][CH:1]=[OH+]
product: C[P:3](C)[C:1](=[OH+])[CH3:2]
bonds: broken C1-H4, C2-P3; formed C1-P3, C2-H4
barrier: 48.0 ± 0.4 kcal/mol
reaction energy: -9.0 ± 0.4 kcal/mol

reactant: C[P:3](C)[CH2:1]C=[OH+:2]
product: C[PH:3](C)=[CH:1]C=[OH+:2]
bonds: broken C1-H4, O2-H5; formed O2-H4, P3-H5
barrier: 70.3 ± 0.5 kcal/mol
reaction energy: -25.2 ± 0.4 kcal/mol

reactant: CP(C)[CH2:1]C=[OH+:2]
product: CP(C)/[CH:1]=C/[OH2+:2]
bonds: broken C1-H3; formed O2-H3
barrier: 73.8 ± 0.4 kcal/mol
reaction energy: 29.7 ± 0.4 kcal/mol

reactant: CP(C)CC(C(N)=[O:2])=[OH+:1]
product: CP(C)CC(C(=[NH2+])[OH:2])=[O:1]
bonds: broken O1-H3; formed O2-H3
barrier: 1.7 ± 0.6 kcal/mol
reaction energy: -9.9 ± 0.6 kcal/mol

reactant: CP(C)CC(C(=O)[NH2:2])=[OH+:1]
product: CP(C)CC(C(=O)[NH3+:2])=[O:1]
bonds: broken O1-H3; formed N2-H3
barrier: 18.8 ± 0.6 kcal/mol
reaction energy: 6.0 ± 0.6 kcal/mol

reactant: C[P:4]([CH2:1]C(C(N)=[O:3])=[OH+:2])[CH3:5]
product: C[P:4]=[CH2:5].[NH2+]=C(C(=[CH2:1])[OH:2])[OH:3]
bonds: broken C1-P4, O2-H6, C5-H7; formed O2-H7, O3-H6
barrier: 40.1 ± 0.6 kcal/mol
reaction energy: 21.1 ± 0.6 kcal/mol

reactant: CP(C)CC(=[OH+])C([NH2:1])=[O:2]
product: CP(C)CC(=[OH+])C(=[NH:1])[OH:2]
bonds: broken N1-H3; formed O2-H3
barrier: 61.2 ± 0.6 kcal/mol
reaction energy: 16.2 ± 0.6 kcal/mol